Easiest reactions found, calculated (electronic energies, gas phase; from a machine-learned potential, ±4 kJ/mol)

CNCC(=O)[BH2-]/[S+]=C/C(=O)ON
→ CNCC(=O)BSCC(=O)ON: barrier 106 kJ/mol, ΔE = -146 kJ/mol